Lowest calculated barriers found (electronic energies, gas phase; relative to separate molecules; products apart, ions in contact; closed-shell steps only)

reaction, barrier, reaction energy (kJ/mol)
ClC1=C2CC12Br.OC(=S)CCS>>O[C@@H](CCS)S[C@@]1(Cl)C2=C[C@]21Br,108 ± 4,0 ± 4
ClC1=C2CC12Br.OC(=S)CCS>>O[C@@](S)(CCS)[C@@]1(Cl)C2=C[C@]21Br,127 ± 4,-15 ± 4
CO/N=C(\C)C(C)S>>CON[C@@]1(C)S[C@H]1C,151 ± 2,+46 ± 2
CO/N=C(\C)C(C)S>>CON/C(C)=C(\C)S,280 ± 2,+63 ± 2
CO/N=C(\C)C(C)S>>CC#N.CC=[SH+].C[O-],305 ± 9,+257 ± 9
CC[C@@H]1C=C(C)[C@H](C)N1O>>CCC1=NC(C)C(C)=C1.O,240 ± 3,-140 ± 3
CC[C@@H]1C=C(C)[C@H](C)N1O>>C=C.C[C@@H]1C=CN(O)[C@H]1C,285 ± 3,+117 ± 3
CC[C@@H]1C=C(C)[C@H](C)N1O>>C/C=C(/C)[C@H]1[C@@H](CC)N1O,295 ± 9,+106 ± 3
CC[C@@H]1C=C(C)[C@H](C)N1O>>CC[C@@H]1C[C@]2(C)ON1[C@H]2C,329 ± 9,+52 ± 3
CC[C@@H]1C=C(C)[C@H](C)N1O>>CC[C@@H]1[C@@H]2ON1[C@@H](C)[C@@H]2C,366 ± 9,+76 ± 3
CC[NH+]1[BH2-]C1(COC)C(=O)Br>>C.C=[N+]1[BH2-]C1(COC)C(=O)Br,429 ± 3,+120 ± 3
SC12NCN1CCO2>>S=C1NCNCCO1,131 ± 2,-100 ± 2
SC12NCN1CCO2>>NCN1CCOC1=S,146 ± 2,-133 ± 2
SC12NCN1CCO2>>OCCN1CNC1=S,146 ± 2,-53 ± 2
SC12NCN1CCO2>>C=NCCOC(=N)S,184 ± 2,-27 ± 2
SC12NCN1CCO2>>OCCN1CN=C1S,227 ± 3,+31 ± 2
CC(C)CN(C)CC[SiH3]>>C=C[SiH3].CNCC(C)C,240 ± 3,+85 ± 3
CC(C)CN(C)CC[SiH3]>>CCC(C)N(C)CC[SiH3],492 ± 3,+7 ± 3
CC[C@@H]1C=N[C@H](O)C1>>CCC(C=N)CC=O,210 ± 2,+35 ± 2
CC[C@@H]1C=N[C@H](O)C1>>C=C.OC1CC=CN1,282 ± 2,+128 ± 2
CC[C@@H]1C=N[C@H](O)C1>>CCC(C)/C=N\C=O,347 ± 2,+25 ± 2
COC(=S)CO.N=C1CC(F)O1>>CO/C(=C/O)S[C@@]1(N)C[C@H](F)O1,130 ± 4,+2 ± 4
C[C@@H]1N=C(F)CC[C@@H]1O>>C[C@@H]1N[C@@]2(F)CC[C@@H]1O2,258 ± 3,+12 ± 3
C[C@@H]1N=C(F)CC[C@@H]1O>>CC1C=CCC(F)=N1.O,297 ± 3,+50 ± 3
C[C@@H]1N=C(F)CC[C@@H]1O>>C=CC(O)CCC(=N)F,330 ± 3,+78 ± 3
C[C@@H]1N=C(F)CC[C@@H]1O>>C[C@H]1[C@@H](O)C[C@@H]2[C@@H](F)N21,344 ± 9,+123 ± 3
C[C@@H]1N=C(F)CC[C@@H]1O>>C.OC1C=NC(F)=CC1,345 ± 3,+124 ± 3
CCC(C)(O)CCS>>CC/C(C)=C/CS.O,292 ± 2,+61 ± 2
CCC(C)(O)CCS>>C=C(CC)CCS.O,296 ± 2,+67 ± 2
CCC(C)(O)CCS>>C=CC(C)(O)CC.S,316 ± 2,+89 ± 2
CCC(C)(O)CCS>>CCC(C)(O)CC=S.[H][H],347 ± 2,+145 ± 2
CCC(C)(O)CCS>>C.CCC(=O)CCS,364 ± 2,+31 ± 2
CCC(C)(O)CCS>>CCC(C)=O.CCS,365 ± 2,+40 ± 2
CCC(C)(O)CCS>>CC.CC(=O)CCS,366 ± 2,+37 ± 2
CCC(C)(O)CCS>>C=S.CCC(C)(C)O,385 ± 2,+111 ± 2
C=C(C)C.C=CCC1CP1>>C=C(C)CCCCC1CP1,153 ± 3,-95 ± 3
C=COC(C)(S)S>>CC(=S)S.CC=O,131 ± 2,-18 ± 2
C=COC(C)(S)S>>C=COC(C)=S.S,165 ± 2,+20 ± 2
C=COC(C)(S)S>>C=CO.CC(=S)S,169 ± 2,+21 ± 2
C=COC(C)(S)S>>C=C(S)S.CC=O,200 ± 2,+24 ± 2
C=COC(C)(S)S>>C=COC(=C)S.S,231 ± 2,+85 ± 2
C=COC(C)(S)S>>C.C=COC(=S)S,342 ± 2,+23 ± 2